Computed activation energies (gas phase, electronic energies; relative to separate molecules; closed-shell steps only; ±3 kJ/mol)

product, barrier (kJ/mol)

**COC(=O)C[Si](C)(C)Cl.CS**
C.COC(=O)C[Si](C)(Cl)SC	264